Computed reactions, easiest found (electronic energies, gas phase; products apart)

Start: COC(O)CCC#N
1. CO.N#CCCC=O; barrier 47.0 ± 0.6 kcal/mol, energy change 15.6 ± 0.6 kcal/mol  (loss of methanol)
2. COC1CCC(=N)O1; barrier 65.4 ± 0.6 kcal/mol, energy change -3.1 ± 0.6 kcal/mol
3. CO.N#CC/C=C/O; barrier 72.9 ± 0.6 kcal/mol, energy change 24.6 ± 0.6 kcal/mol  (loss of methanol)
4. CO/C=C/CC#N.O; barrier 80.2 ± 0.6 kcal/mol, energy change 19.5 ± 0.6 kcal/mol  (loss of water)
5. CCC#N.COC=O; barrier 84.4 ± 0.6 kcal/mol, energy change 1.0 ± 0.6 kcal/mol
6. COC(=O)CCC#N.[H][H]; barrier 88.0 ± 0.6 kcal/mol, energy change 8.9 ± 0.6 kcal/mol  (loss of hydrogen)
7. CO[C@@H](O)C[C@@H]1C=N1; barrier 90.5 ± 2.1 kcal/mol, energy change 45.7 ± 0.6 kcal/mol
8. CO[C@@H](O)[C@H]1CC1=N; barrier 114.7 ± 0.6 kcal/mol, energy change 39.9 ± 0.6 kcal/mol